Isomers, calculated energies in kcal/mol (electronic energies, gas phase; best shapes found; machine-learned potential, ±0.5 kcal/mol)

isomer,energy
C=NCS[SiH2]NC,0.0
CN[SiH2]C/N=C\S,10.2
CN[SiH2]C/N=C/S,10.5
CN[SiH2]/C=N/CS,16.9
CN[SiH2]CN1CS1,30.9

isomer,energy
C=C1[C@@H](CF)C[C@@H](C)[C@H]1C,0.0
C#C[C@H](C)[C@H](C)CCCF,29.9
C=C1[C@H](C)[C@]1(C)CCCF,32.9
C=C1C[C@@H]1[C@H](C)CCCF,34.9